Isomers by computed energy, kcal/mol (gas phase, no zero-point energy; best shapes found; machine-learned potential, ±0.8 kcal/mol)

isomer,energy
N#Cc1ccc([C-](Cl)CO)cc1,0.0
N#Cc1ccc(C(Cl)C[O-])cc1,5.8
N#Cc1c[c-]c(C(Cl)CO)cc1,15.3
N#Cc1ccc(C(Cl)[CH-]O)cc1,39.5